Calculated reactions, lowest barriers found (gas phase, electronic energies; products apart; from a machine-learned potential, ±1.9 kJ/mol)

Start: CC[C@H]1CCN[C@H]1F
* CCC1C=NCC1.F, activation energy 153 kJ/mol; energy change 53 kJ/mol  (loss of hydrogen fluoride)
* CC[C@H]1[CH-]C[NH2+][C@H]1F, activation energy 349 kJ/mol; energy change 329 kJ/mol  (hydrogen shift)
* CCCCC/N=C\F, activation energy 447 kJ/mol; energy change 56 kJ/mol
* CCCCC/N=C/F, activation energy 471 kJ/mol; energy change 59 kJ/mol
Start: C=C(C)C(N)F
* C=C(C)C=N.F, activation energy 170 kJ/mol; energy change 49 kJ/mol  (loss of hydrogen fluoride)
* CC1(C)NC1F, activation energy 302 kJ/mol; energy change 60 kJ/mol
* C/C(=C\F)CN, activation energy 340 kJ/mol; energy change 38 kJ/mol  ([1,3] shift of a group)
* CC(C)=C(N)F, activation energy 366 kJ/mol; energy change 5 kJ/mol  ([1,3] hydrogen shift)
* C[C@]1(N)C[C@@H]1F, activation energy 412 kJ/mol; energy change 67 kJ/mol
* C=CC.N=CF, activation energy 438 kJ/mol; energy change 91 kJ/mol  (loss of propene)